Computed reactions, easiest found (electronic energies, gas phase; reactants and products apart; closed-shell steps only; machine-learned potential)

Start: N[C@@H]1NC[C@@H](O)C1=O
* N=CC(=O)C(O)CN, barrier 230 ± 2 kJ/mol   ΔE = 37 ± 2 kJ/mol
* N.O=C1C=NCC1O, barrier 243 ± 2 kJ/mol   ΔE = 45 ± 2 kJ/mol
* O[C@@H]1CN[C@H]2N[C@]21O, barrier 264 ± 2 kJ/mol   ΔE = 85 ± 2 kJ/mol
* C=NC(N)C(=O)CO, barrier 267 ± 2 kJ/mol   ΔE = 47 ± 2 kJ/mol
* NC1NC=CC1=O.O, barrier 309 ± 2 kJ/mol   ΔE = 1 ± 2 kJ/mol
* NC1NCC(O)=C1O, barrier 322 ± 2 kJ/mol   ΔE = 19 ± 2 kJ/mol
* NCNCC=O.[C-]#[O+], barrier 335 ± 2 kJ/mol   ΔE = 52 ± 2 kJ/mol
* NC1=C(O)C(O)CN1, barrier 336 ± 2 kJ/mol   ΔE = 22 ± 2 kJ/mol
* CNC(N)C(=O)C=O, barrier 399 ± 2 kJ/mol   ΔE = 51 ± 2 kJ/mol


Start: CC(S)C#CS.O=Nc1n[nH]o[nH]o1
* CC(S)C#CSO/N=c1\[nH][nH]o[nH]o1, barrier 43 ± 5 kJ/mol   ΔE = -53 ± 4 kJ/mol
* CC(S)C(=C=S)N(O)c1n[nH]o[nH]o1, barrier 44 ± 4 kJ/mol   ΔE = -166 ± 4 kJ/mol


Start: CN(C)OC1=CCC1
* C=NC.O=C1CCC1, barrier 114 ± 2 kJ/mol   ΔE = -130 ± 2 kJ/mol
* C=CC(=C)ON(C)C, barrier 154 ± 2 kJ/mol   ΔE = -37 ± 2 kJ/mol


Start: C/C=N/C#CBr.O=C=C=C=CS
* CC=[N+]=C=C(Br)/C(C#C[O-])=C/S, barrier 55 ± 4 kJ/mol   ΔE = -35 ± 9 kJ/mol
* C[C@@H]1N=C=C(Br)[C@H](S)C1=C=C=O, barrier 96 ± 4 kJ/mol   ΔE = -137 ± 4 kJ/mol


Start: C=C1O[C@@H](CC)C[C@H]1C
* C/C=C\CC(C)C(C)=O, barrier 246 ± 2 kJ/mol   ΔE = 4 ± 2 kJ/mol
* CC/C=C/C(C)C(C)=O, barrier 302 ± 9 kJ/mol   ΔE = 4 ± 2 kJ/mol


Start: CC[C@@]1(O)[C@@H](C)CO[C@@H]1S
* CC[C@](O)(C=S)[C@@H](C)CO, barrier 147 ± 3 kJ/mol   ΔE = 33 ± 3 kJ/mol
* C=C(C)[C@](O)(CC)[C@H](O)S, barrier 355 ± 3 kJ/mol   ΔE = 40 ± 3 kJ/mol
* CCCOC(S)C(=O)CC, barrier 364 ± 3 kJ/mol   ΔE = 34 ± 3 kJ/mol
* CC.C[C@H]1CO[C@H](S)C1=O, barrier 378 ± 3 kJ/mol   ΔE = 56 ± 3 kJ/mol


Start: C=CC(C)(CCl)C(=C)Cl
* C#C.C/C(Cl)=C(/C)CCl, barrier 282 ± 3 kJ/mol   ΔE = 146 ± 3 kJ/mol
* C#C.C/C(Cl)=C(\C)CCl, barrier 287 ± 3 kJ/mol   ΔE = 147 ± 3 kJ/mol
* C=CC(Cl)(CC)C(=C)Cl, barrier 297 ± 3 kJ/mol   ΔE = 11 ± 3 kJ/mol
* C#CC(C)(C=C)CCl.Cl, barrier 320 ± 3 kJ/mol   ΔE = 126 ± 3 kJ/mol
* C#CCl.C/C=C(\C)CCl, barrier 324 ± 3 kJ/mol   ΔE = 179 ± 3 kJ/mol
* C#CCl.C/C=C(/C)CCl, barrier 342 ± 3 kJ/mol   ΔE = 181 ± 3 kJ/mol
* C=C(C)C(=C)Cl.C=CCl, barrier 351 ± 9 kJ/mol   ΔE = 85 ± 3 kJ/mol
* C[C@@]1(CCl)C=CC[C@@H]1Cl, barrier 452 ± 3 kJ/mol   ΔE = -86 ± 3 kJ/mol


Start: C[C@@H]1O[C@]12N[C@H]2N
* CC(O)C(=N)C=N, barrier 96 ± 2 kJ/mol   ΔE = -160 ± 2 kJ/mol
* C[C@H](O)C1=N[C@H]1N, barrier 181 ± 2 kJ/mol   ΔE = -55 ± 2 kJ/mol
* CC=C=O.N=CN, barrier 183 ± 9 kJ/mol   ΔE = -106 ± 2 kJ/mol
* C[C@@H]1O[C@@]12C=N2.N, barrier 216 ± 2 kJ/mol   ΔE = 108 ± 2 kJ/mol
* C=C[C@]1(O)N[C@H]1N, barrier 225 ± 2 kJ/mol   ΔE = -79 ± 2 kJ/mol
* C[C@@H]1O[C@@]1(N)C=N, barrier 235 ± 2 kJ/mol   ΔE = -107 ± 2 kJ/mol